Calculated relative energies of isomers, kcal/mol (gas phase, no zero-point energy; best shapes found; ±0.6 kcal/mol)

| isomer | energy |
|---|---|
| CC1=C(F)CC(N)CO1 | 0 |
| C/C(F)=C1/CC(N)CO1 | 4 |
| C=C(OCC=N)C(C)F | 17 |
| C/C(F)=C(/C)OCC=N | 19 |
| CO/C(CC=N)=C(\C)F | 20 |